Calculated barriers for different R in [R]CC(=O)OC(O)C=C ([3,3] sigmatropic shift) (gas phase, no zero-point energy; lowest routes found)

R = aminomethyl: C=CC(O)OC(=O)CCN → NCCC(=O)OC/C=C/O

| R | barrier (kJ/mol) | reaction energy (kJ/mol) |
|---|---|---|
| difluoromethyl | 170 ± 3 | 16 ± 3 |
| H | 173 ± 1 | 15 ± 1 |
| isopropenyl | 175 ± 2 | 16 ± 2 |
| 2-hydroxyethyl | 176 ± 2 | 18 ± 2 |
| aminomethyl | 182 ± 3 | 15 ± 3 |
| formyl | 165 ± 2 | 16 ± 2 |
| methoxymethyl | 183 ± 2 | 17 ± 2 |